Computed reactant, transition state and product (gas phase, no zero-point energy; ±0.6 kcal/mol)

NC#CC1=CCC1(N)O → C=C/C(C#CN)=C(/N)O (ring opening)

Start (Å)
N -0.926 -2.557 2.716
C -0.406 -1.798 1.724
C 0.009 -1.135 0.801
C 0.419 -0.296 -0.256
C 1.289 -0.357 -1.281
C 0.921 0.996 -1.853
C -0.100 1.078 -0.674
N -1.466 1.077 -1.084
O 0.118 2.124 0.259
H -0.963 -2.097 3.611
H -0.522 -3.477 2.785
H 1.972 -1.124 -1.615
H 1.697 1.760 -1.817
H 0.455 0.983 -2.838
H -2.056 0.907 -0.277
H -1.709 1.991 -1.445
H 1.018 2.050 0.589

Saddle point (Å), 31.4 kcal/mol above the start
N -1.316 -2.641 2.349
C -0.657 -1.790 1.530
C -0.111 -1.017 0.772
C 0.475 -0.064 -0.098
C 1.542 -0.149 -0.957
C 1.265 0.777 -2.010
C -0.143 1.222 -0.438
N -1.495 1.316 -0.586
O 0.344 2.416 0.033
H -1.183 -2.465 3.331
H -1.195 -3.615 2.123
H 2.422 -0.771 -0.836
H 2.056 1.320 -2.520
H 0.391 0.590 -2.617
H -2.015 0.467 -0.462
H -1.931 2.163 -0.261
H 1.303 2.364 -0.006

Product (Å), -15.2 kcal/mol from the start
N -1.219 -3.007 1.752
C -0.689 -1.944 1.095
C -0.276 -0.970 0.504
C 0.202 0.180 -0.186
C 1.539 0.157 -0.777
C 1.958 0.801 -1.880
C -0.586 1.296 -0.187
N -1.857 1.339 0.304
O -0.205 2.489 -0.677
H -0.754 -3.231 2.618
H -1.337 -3.827 1.179
H 2.256 -0.461 -0.247
H 2.986 0.729 -2.198
H 1.283 1.356 -2.520
H -2.112 0.555 0.882
H -2.165 2.242 0.616
H 0.724 2.416 -0.933

Changing bonds at start, saddle and product (Å; atoms numbered as listed): C6–C7 1.56, 2.16, 3.09